Calculated relative energies of isomers, kJ/mol (gas phase, no zero-point energy; best shapes found; ±3 kJ/mol)

C=C(O)C(=O)NCCO < C=C(O)C(=O)OCCN < C=C(O)C1(O)NCCO1
0, 20, 58

---

CC1NNC=C([S-])C1=[NH2+] < C[C@H]1NN[C@H]2C(=S)[C@@]12N < C/C=N/NC1C(N)=C1S
0, 110, 173

---

CC1=CC(N)(Cl)/C(=C/Br)N1 < CC1=C(Cl)C(N)/C(=C/Br)N1 < C/C(N/C=C\Br)=C(\Cl)C=N < CC1=[NH+][C-]2[C@H](Br)[C@@]1(Cl)[C@@H]2N
0, 10, 75, 300

---

B/C(Br)=C/C1=NC(C)C1=C < B/C(Br)=C/C(=C=C)/N=C/C < C=C1C([C@H]2B[C@@H]2Br)=N[C@H]1C < B/C(Br)=C/C1=C(C)C(C)=N1
0, 32, 55, 89